Isomers, calculated energies in kJ/mol (electronic energies, gas phase; best shapes found; ±3 kJ/mol)

O=C(CF)O[O-]  0
[O-]C1(CF)OO1  37
[O-]/C(=C/F)OO  57
[O-]/C(=C\F)OO  57

C/N=C\COC(C)(F)Cl  0
CN1C[C@H]1O[C@@](C)(F)Cl  51
C=CN(C)OC(C)(F)Cl  129

C/C(F)=C(/C)N(C)N  0
C[C@H](F)[C@@]1(C)NN1C  12
C/C(C(C)F)=[N+](\C)[NH-]  37

N=C1C(N)=CCCC1Br  0
NC1=C(N)C(Br)CC=C1  13
N=C1CCCC(Br)C1=N  19
N=C1C=CC[C@H](Br)[C@@H]1N  20
[NH-]C1=CCCC(Br)C1=[NH2+]  138
N=C=CCCC(Br)[C]N  266